Computed reactions and their energies (electronic energies, gas phase; relative to the pair in contact; products in contact; ±3 kJ/mol)

Start: CC#[O+].N#CCC(F)(F)F

| product | reaction energy (kJ/mol) | kind |
|---|---|---|
| C=C=O.[NH+]#CCC(F)(F)F | 91 | hydrogen transfer between molecules |
| CC(=[OH+])N=C=CC(F)(F)F | 88 | addition |
| O=CC[N+]#CCC(F)(F)F | 50 | addition |
| C=C=N/C(C)=[O+]\C(F)(F)F | 101 |  |
| CC(=O)[NH+]=C=CC(F)(F)F | 97 | addition |

Start: N#CCc1ccc(F)cc1.[N-]=[N+]=[N-]

| product | reaction energy (kJ/mol) | kind |
|---|---|---|
| N#CCC1=C[C@H]2N=N[N-][C@@]2(F)C=C1 | 107 | [3+2] cycloaddition |
| N#C[N-][N+](=[N-])Cc1ccc(F)cc1 | 162 |  |

Start: N#CCc1cccs1.[N-]=[N+]=[N-]

| product | reaction energy (kJ/mol) | kind |
|---|---|---|
| N#CC[C@]12N=N[N-][C@H]1C=CS2 | 53 | [3+2] cycloaddition |
| N#CC[C@]12[N-]N=N[C@H]1C=CS2 | 53 | [3+2] cycloaddition |
| [C-]#N.[N-]=[N+]=NCc1cccs1 | 115 | substitution at carbon |
| N#CCC(/C=C\C=S)=N\N=[N-] | 87 |  |
| N#C[N-][N+](=[N-])Cc1cccs1 | 155 |  |